Loss of ketene, calculated (gas phase, electronic energies; closed-shell steps only; machine-learned potential)

(barrier; eV)
C=C(C)C(=C)C(C)C(=C)O | C=C(C)C(=C)CC.C=C=O | 3.90 ± 0.02
C=C(O)NCl | C=C=O.NCl | 1.80 ± 0.02
C=C1OCC1C(C)=S | C=C=O.CC1=CCS1 | 1.97 ± 0.02
C=C(O)C(Br)=C=C(C)C | C=C=O.CC(C)C#CBr | 2.54 ± 0.03
C=C(O)NC/C(F)=C(\C)O | C/C(O)=C(/F)CN.C=C=O | 1.65 ± 0.03